Calculated barriers (gas phase, no zero-point energy; relative to separate molecules; from a machine-learned potential)

Start: C=CC=C(O)O.N=C1CC=CP1

| product | barrier (kcal/mol) |
|---|---|
| C=C[C@H](C(=O)O)[C@]1(N)CC=CP1 | 0 ± 1 |
| C=C[C@H](C(=O)O)[C@@H]1CPC(=N)C1 | 21 ± 1 |
| C=C[C@H](C(=O)O)[C@H]1CCC(=N)P1 | 22 ± 1 |
| C=CCC(O)(O)Nc1ccc[pH]1 | 35 ± 1 |

---

Start: C#[N+][O-].O=S(=O)(Cl)Cc1ccco1

| product | barrier (kcal/mol) |
|---|---|
| O=S(=O)(Cl)C[C@]12OC=C[C@H]1C=NO2 | 25 ± 1 |
| C#N.O=S1(Cl)(Cc2ccco2)OO1 | 74 ± 1 |
| C#N.O=C/C=C\C(=O)CS(=O)(=O)Cl | 75 ± 1 |

---

Start: CC#CCS(=O)(=O)Cl.CS

| product | barrier (kcal/mol) |
|---|---|
| CC#CCS(=O)(O)(Cl)SC | 43 ± 1 |
| CC#CCSC.O=S(O)Cl | 52 ± 1 |
| CS/C(C)=C\CS(=O)(=O)Cl | 58 ± 2 |
| CC#CCS(=O)(O)(Cl)CS | 78 ± 1 |

---

Start: C#CCN(C)C(C)=O

| product | barrier (kcal/mol) |
|---|---|
| C=C=CO/C(C)=N/C | 50 ± 1 |
| C=C=C.C=NC(C)=O | 58 ± 1 |
| C=C=CO/C(C)=N\C | 58 ± 1 |
| C#CCN(C)C(=C)O | 65 ± 1 |
| C#CC(C)=O.C=NC | 85 ± 1 |
| CN1C=C=CC1(C)O | 91 ± 1 |